Lowest calculated barriers found (gas phase, electronic energies; products apart; ±0.8 kcal/mol)

CC#CNC(=S)NC(=O)OC
* CC#CN/C(S)=N\C(=O)OC, reaction energy 12.5 kcal/mol, activation energy 36.0 kcal/mol  ([1,3] hydrogen shift)
* CC#CN=C=S.COC(=N)O, reaction energy 35.1 kcal/mol, activation energy 45.0 kcal/mol
* CC#C/N=C([S-])\[NH+]=C(/O)OC, reaction energy 41.0 kcal/mol, activation energy 48.2 kcal/mol  ([1,5] hydrogen shift)
* CC#CNC(=S)/N=C(/O)OC, reaction energy 25.0 kcal/mol, activation energy 54.6 kcal/mol  ([1,3] hydrogen shift)
* CC=C=[NH+]C(=S)/N=C(\[O-])OC, reaction energy 33.1 kcal/mol, activation energy 55.7 kcal/mol  ([1,5] hydrogen shift)
* CC#CN.COC(=O)N=C=S, reaction energy 29.0 kcal/mol, activation energy 60.2 kcal/mol
* CC=C=NC(=S)NC(=O)OC, reaction energy 1.9 kcal/mol, activation energy 80.3 kcal/mol